Isomers by computed energy, kcal/mol (gas phase, no zero-point energy; best shapes found; machine-learned potential, ±0.5 kcal/mol)

C=C(/C=C/C1CC1)C(=O)O  0
C=C(/C=C\C1CC1)C(=O)O  1
O=C(O)C1=CC(C2CC2)C1  9
OC(O)=C1C[C@H]2[C@@H]1C21CC1  49

---

CCC(C(N)=O)=C(C)C  0
CCC(C(=N)O)=C(C)C  11
CCC1(C(C)C)OC1=N  33
CC1/C(=C(/N)O)C1(C)C  39